Calculated reactions, lowest barriers found (gas phase, no zero-point energy; products apart; from a machine-learned potential)

{"reactant": "CN/C(SS)=C(\\N)OC", "reactions_kcal_mol": [{"product": "CNC(=S)C(=N)OC.S", "barrier": 32, "reaction_energy": -9, "error": 1, "type": "loss of hydrogen sulfide"}, {"product": "CNC(=S)C(N)(S)OC", "barrier": 40, "reaction_energy": -15, "error": 2, "type": "[1,3] shift of a group"}, {"product": "CNC(S[S-])C(=[NH2+])OC", "barrier": 41, "reaction_energy": 9, "error": 1, "type": "[1,3] hydrogen shift"}, {"product": "CNC(=S)C(N)=O.CS", "barrier": 48, "reaction_energy": -32, "error": 1, "type": "loss of methanethiol"}, {"product": "CN/C(SS)=C(\\[NH-])[OH+]C", "barrier": 58, "reaction_energy": 51, "error": 1, "type": "[1,3] hydrogen shift"}, {"product": "CN=C=C(N)OC.SS", "barrier": 66, "reaction_energy": 41, "error": 1}, {"product": "C.COC(=N)C(=N)SS", "barrier": 68, "reaction_energy": -6, "error": 2, "type": "loss of methane"}]}